Addition: 6 computed examples (gas phase, electronic energies; relative to separate molecules; closed-shell steps only; from a machine-learned potential, ±0.7 kcal/mol)

(barrier; kcal/mol)
COC(F)N=N.NCOC#CO → COC(F)N(N)C(=C=O)OCN: 10.7
C=CC=C.CN(C)[SiH2]Cl → C/C=C\C[SiH](Cl)N(C)C: 28.5
C=CC(=C)OC.[SiH3]Cl → CO/C(C)=C\C[SiH2]Cl: 49.4
C#CC[SiH2]Cl.C=C/C=C/OC → C#CC[SiH](Cl)C/C=C/COC: 52.7
C=CN(C)C.CC(=O)O[SiH2]Cl → C=C(OCCN(C)C)O[SiH2]Cl: 58.0
COC[SiH2]Cl.c1ccoc1 → Cl[SiH2]COCC1C=CCO1: 64.5